[R]CC=C=O with hydroxyborane (addition): calculated barriers for 7 substituents R (gas phase, no zero-point energy; relative to separate molecules; lowest routes found; ±3 kJ/mol)

R = acetoxy: BO.CC(=O)OCC=C=O → CC(=O)OCC(BO)C=O

barrier relative to R = H, reaction energy (kJ/mol)
R = bromo, 1, -151
R = allyl, -3, -137
R = dihydroxyboryl, 9, -146
R = cyclopropyl, -5, -148
R = acetoxy, 19, -134
R = propargyl, 4, -147
R = H, 0, -150
(R = H: 62 kJ/mol)